Computed reactant, transition state and product (gas phase, no zero-point energy; machine-learned potential, ±1.8 kJ/mol)

CCC(CCl)N(C)C → C=C(CC)N(C)C.Cl (loss of hydrogen chloride)

Reactant (Å):
C -2.1 1.0 0.8
C -1.7 -0.1 -0.2
C -0.2 0.1 -0.6
C 0.1 -1.0 -1.6
Cl 1.6 -0.9 -2.5
N 0.7 0.2 0.5
C 1.9 1.0 0.3
C 1.0 -1.1 1.1
H -1.9 2.0 0.4
H -1.5 0.9 1.7
H -3.2 0.9 1.1
H -1.8 -1.1 0.2
H -2.3 -0.0 -1.1
H -0.1 1.0 -1.2
H -0.7 -1.1 -2.4
H 0.1 -2.0 -1.1
H 1.6 1.9 -0.2
H 2.7 0.5 -0.3
H 2.3 1.2 1.3
H 1.7 -1.7 0.6
H 1.5 -0.9 2.1
H 0.1 -1.7 1.3

Transition state (Å), 245 kJ/mol above it:
C 2.1 -0.5 1.1
C 1.6 0.3 -0.1
C 0.2 0.0 -0.5
C -0.1 0.1 -1.9
Cl -0.1 -2.3 -2.6
N -0.8 -0.1 0.5
C -2.0 -0.7 0.1
C -1.0 1.2 1.2
H 2.0 -1.5 0.9
H 1.5 -0.3 2.0
H 3.1 -0.2 1.3
H 1.7 1.4 0.2
H 2.3 0.2 -0.9
H 0.3 -1.1 -1.0
H 0.6 0.3 -2.6
H -1.2 0.1 -2.2
H -1.8 -1.6 -0.4
H -2.6 -0.9 1.0
H -2.6 -0.0 -0.5
H -0.0 1.6 1.6
H -1.7 1.1 2.0
H -1.4 2.0 0.5

Product (Å), at 21 kJ/mol:
C 2.1 -0.4 0.8
C 1.5 0.6 -0.2
C 0.1 0.3 -0.6
C -0.1 0.0 -1.9
Cl 0.2 -3.3 -1.1
N -0.8 0.1 0.4
C -2.2 -0.2 -0.0
C -0.8 1.1 1.5
H 2.2 -1.4 0.3
H 1.5 -0.5 1.7
H 3.1 -0.1 1.1
H 1.5 1.6 0.3
H 2.1 0.7 -1.1
H 0.2 -2.1 -1.3
H 0.7 0.1 -2.6
H -1.1 -0.2 -2.3
H -2.1 -1.2 -0.6
H -2.8 -0.4 0.8
H -2.7 0.5 -0.7
H 0.2 1.2 1.9
H -1.5 0.7 2.3
H -1.2 2.1 1.2

Changing bonds at start, saddle and product (Å; atoms numbered as listed): C3–H14 1.09, 1.23, 2.45; C4–Cl5 1.79, 2.51, 3.46; Cl5–H14 2.91, 2.00, 1.30


C=C1[C@H]2C[C@@]12CC → C=C=CC(=C)CC

Reactant (Å):
C 2.2 0.8 0.9
C 0.9 0.5 1.0
C -0.1 -0.1 1.8
C -1.3 0.6 1.2
C -0.3 0.0 0.3
C -0.4 -1.0 -0.8
C -0.5 -0.3 -2.2
H 2.8 0.9 1.8
H 2.6 1.1 -0.1
H -0.1 -1.0 2.4
H -1.5 1.6 1.3
H -2.3 -0.0 1.2
H 0.4 -1.7 -0.8
H -1.3 -1.6 -0.6
H -1.4 0.3 -2.3
H 0.4 0.2 -2.4
H -0.6 -1.1 -3.0

Transition state (Å), 168 kJ/mol above it:
C 2.0 0.9 0.7
C 0.9 0.3 1.1
C 0.2 -0.6 1.9
C -1.5 0.6 0.8
C -0.4 -0.2 0.5
C -0.4 -1.1 -0.7
C -0.4 -0.3 -2.0
H 2.9 0.9 1.4
H 2.0 1.5 -0.2
H -0.3 -0.6 2.8
H -1.3 1.5 1.5
H -2.5 0.4 0.5
H 0.5 -1.8 -0.7
H -1.2 -1.8 -0.7
H -1.2 0.3 -2.1
H 0.5 0.3 -2.1
H -0.4 -1.0 -2.9

Product (Å), at -87 kJ/mol:
C 2.7 0.4 0.8
C 1.4 0.4 1.1
C 0.1 0.4 1.4
C -2.2 -0.3 0.9
C -0.9 -0.3 0.5
C -0.5 -0.9 -0.8
C -0.2 0.2 -1.9
H 3.3 -0.4 1.2
H 3.1 1.2 0.2
H -0.2 0.9 2.3
H -2.5 0.2 1.8
H -3.0 -0.7 0.3
H 0.4 -1.5 -0.6
H -1.3 -1.6 -1.1
H -1.2 0.7 -2.1
H 0.5 0.9 -1.5
H 0.1 -0.3 -2.8

Changing bonds at start, saddle and product (Å; atoms numbered as listed): C2–C5 1.45, 1.54, 2.46; C3–C4 1.50, 2.27, 2.43